Computed reactions and their energies (electronic energies, gas phase; reactants and products apart; ±0.6 kcal/mol)

reactant: CSC(N)C#N.N[C@@H]1C[C@H]2CN21
product: CS[C@H](N)C(=N)N[C@@H]1C[C@H]2CN21
reaction energy: -16.1 kcal/mol


reactant: CNC#CF.NNc1ncc(Br)o1
product: C[NH+]1[C-]=C(F)C2N=C(NN)OC21Br
reaction energy: -19.2 kcal/mol

reactant: CNC#CF.NNc1ncc(Br)o1
product: CNC1=C(F)[C@@]2(NN)N=C[C@]1(Br)O2
reaction energy: -33.6 kcal/mol


reactant: CCCN(C=O)C(C)N
product: CC=N.CCC/N=C/O
reaction energy: +28.5 kcal/mol

reactant: CCCN(C=O)C(C)N
product: CC=N.CCCNC=O
reaction energy: +16.9 kcal/mol

reactant: CCCN(C=O)C(C)N
product: C=CC.CC(N)/N=C/O
reaction energy: +30.4 kcal/mol

reactant: CCCN(C=O)C(C)N
product: C=O.CCC/N=C(\C)N
reaction energy: +30.6 kcal/mol

reactant: CCCN(C=O)C(C)N
product: C/C=N/C=O.CCCN
reaction energy: +29.3 kcal/mol

reactant: CCCN(C=O)C(C)N
product: C=C.CC(N)N(C)C=O
reaction energy: +27.2 kcal/mol